Calculated reactions (gas phase, electronic energies; reactants and products apart; closed-shell steps only; from a machine-learned potential)

reactant: CC[N:1]1C(=O)[N:2]1[CH3:3]
product: CC[NH:1]C(=O)[N:2]=[CH2:3]
bonds: broken N1–N2, C3–H4; formed N1–H4
barrier: 163 ± 9 kJ/mol
reaction energy: -205 ± 2 kJ/mol

reactant: C[CH2:1][N:2]1C(=O)[N:3]1C
product: C/[CH:1]=[N:2]\C(=O)[NH:3]C
bonds: broken C1–H4, N2–N3; formed N3–H4
barrier: 163 ± 9 kJ/mol
reaction energy: -210 ± 2 kJ/mol

reactant: C[CH2:1][N:2]1C(=[O:3])[N:4]1C
product: C/[CH:1]=[N:2]/C([OH:3])=[N:4]\C
bonds: broken C1–H5, N2–N4; formed O3–H5
barrier: 183 ± 9 kJ/mol
reaction energy: -151 ± 2 kJ/mol

reactant: CC[N:1]1C(=[O:2])[N:3]1[CH3:4]
product: CC/[N:1]=C(/[OH:2])[N:3]=[CH2:4]
bonds: broken N1–N3, C4–H5; formed O2–H5
barrier: 192 ± 9 kJ/mol
reaction energy: -130 ± 2 kJ/mol

reactant: CC[N:1]1C(=O)[N:2]1[CH3:3]
product: CC/[N:1]=C(\[O-])[NH+:2]=[CH2:3]
bonds: broken N1–N2, C3–H4; formed N2–H4
barrier: 234 ± 3 kJ/mol
reaction energy: -69 ± 2 kJ/mol

reactant: C1=N[C@H]2[C@@H](N1)[NH:4]2.O=[C:2]([NH2:1])[N:3]1N=CS1
product: C1=N[C@H]2[C@@H](N1)[NH:4]2.C1=N[NH:3]S1.O=[C:2]=[NH:1]
bonds: broken N1–H5, C2–N3, N4–H6; formed N3–H6, H5–N4
barrier: 189 ± 4 kJ/mol
reaction energy: 90 ± 4 kJ/mol

reactant: C[N+](=[CH2:3])[O-:4].OC/[CH:1]=[CH:2]/O
product: CN1[CH2:3][C@H:1](CO)[C@@H:2](O)[O:4]1
bonds: formed C1–C3, C2–O4
barrier: 55 ± 3 kJ/mol
reaction energy: -150 ± 3 kJ/mol

reactant: C[N+](=[CH2:3])[O-:4].OC/[CH:1]=[CH:2]/O
product: CN1[CH2:3][C@@H:2](O)[C@H:1](CO)[O:4]1
bonds: formed C1–O4, C2–C3
barrier: 80 ± 3 kJ/mol
reaction energy: -136 ± 3 kJ/mol

reactant: C[N+](=[CH2:2])[O-:3].O/C=C/C[OH:1]
product: CN([CH:2])[OH:3].O/C=C/C[OH:1]
bonds: broken O1–H4, C2–H5; formed O1–H5, H4–O3
barrier: 105 ± 3 kJ/mol
reaction energy: 121 ± 3 kJ/mol

reactant: C[N+:4]([O-])=[CH2:3].OC/[CH:1]=C/[OH:2]
product: C[N+:4]([O-])([CH:1](C=[O:2])CO)[CH3:3]
bonds: broken O2–H5; formed C1–N4, H5–C3
barrier: 129 ± 3 kJ/mol
reaction energy: -39 ± 3 kJ/mol

reactant: C[C:1]1([CH3:2])C([SiH3])C[SiH2][CH2:3]1
product: C[C:1](C([SiH3])C[SiH2][CH3:3])=[CH2:2]
bonds: broken C1–C3, C2–H4; formed C3–H4
barrier: 354 ± 9 kJ/mol
reaction energy: 51 ± 2 kJ/mol

reactant: CC1(C)C([SiH3])[CH2:3][SiH2:2][CH2:1]1
product: CC(C)(C([SiH3])[CH3:3])[CH:1]=[SiH2:2]
bonds: broken C1–H4, Si2–C3; formed C3–H4
barrier: 408 ± 2 kJ/mol
reaction energy: 178 ± 2 kJ/mol

reactant: C[C:1]1(C)C[SiH2]C[CH:2]1[SiH3:3]
product: C[C:1]1(C)C[SiH2]C[CH2:2][SiH2:3]1
bonds: broken C1–C2, Si3–H4; formed C1–Si3, C2–H4
barrier: 410 ± 2 kJ/mol
reaction energy: -42 ± 2 kJ/mol

reactant: CC1(C)C([SiH3])[CH2:3][SiH2:2][CH2:1]1
product: CC(C)(C([SiH3])[CH:3]=[SiH2:2])[CH3:1]
bonds: broken C1–Si2, C3–H4; formed C1–H4
barrier: 410 ± 2 kJ/mol
reaction energy: 169 ± 2 kJ/mol

reactant: C[C:1]1([CH3:2])C[SiH2]C[CH:3]1[SiH3]
product: C[C:1](C[SiH2]C[CH2:3][SiH3])=[CH2:2]
bonds: broken C1–C3, C2–H4; formed C3–H4
barrier: 423 ± 2 kJ/mol
reaction energy: 53 ± 2 kJ/mol

reactant: C[C:2]#C/C=[CH:1]/O.O[CH:4]=[O:3]
product: C[C:2]1=C=C[C@H:1](O)[O:3][C@@H:4]1O
bonds: formed C1–O3, C2–C4
barrier: 158 ± 2 kJ/mol
reaction energy: 75 ± 2 kJ/mol

reactant: O/C=C/[C:1]#C[CH3:2].O[CH:4]=[O:3]
product: O/C=C/[C:1](=C=[CH2:2])[CH:4](O)[OH:3]
bonds: broken C2–H5; formed C1–C4, H5–O3
barrier: 166 ± 2 kJ/mol
reaction energy: 13 ± 2 kJ/mol

reactant: C[C:2]#C/C=[CH:1]/O.O[CH:4]=[O:3]
product: C[C:2]1=C=C[C@@H:1](O)[C@@H:4](O)[O:3]1
bonds: formed C1–C4, C2–O3
barrier: 185 ± 2 kJ/mol
reaction energy: 72 ± 2 kJ/mol

reactant: C[C:2]#C/C=[CH:1]/O.O=[CH:3]O
product: C[C:2](=C=C[CH2:1]O)[C:3](=O)O
bonds: broken C3–H4; formed C1–H4, C2–C3
barrier: 221 ± 2 kJ/mol
reaction energy: -97 ± 2 kJ/mol

reactant: C[C:2]#C/C=[CH:1]/O.O=[CH:3]O
product: C[CH:2]=C=C[CH:1](O)[C:3](=O)O
bonds: broken C3–H4; formed C1–C3, C2–H4
barrier: 223 ± 2 kJ/mol
reaction energy: -89 ± 2 kJ/mol

reactant: C(=[O:3])[O:4][OH:5].CP(C)/[CH:1]=[CH:2]\O
product: C([OH:3])=[O:4].CP(C)[C@H:1]1[C@@H:2](O)[O:5]1
bonds: broken O4–O5, O5–H6; formed C1–O5, C2–O5, O3–H6
barrier: 60 ± 3 kJ/mol
reaction energy: -201 ± 3 kJ/mol

reactant: CP(C)/[CH:1]=[CH:2]\O.O=CO[OH:3]
product: CP(C)[CH2:1][CH:2](O)[O:3]OC=O
bonds: broken O3–H4; formed C1–H4, C2–O3
barrier: 149 ± 3 kJ/mol
reaction energy: -72 ± 3 kJ/mol